Computed reactions and their energies (gas phase, electronic energies; products apart; closed-shell steps only; ±3 kJ/mol)

Reactant: N#CCc1cccc(F)c1
Product: Fc1cccc(C2C=N2)c1
Reaction energy: +171 kJ/mol

Reactant: N#CCc1cccc(F)c1
Product: C=C1C=CC(C#N)C(F)=C1
Reaction energy: +123 kJ/mol

Reactant: N#CCc1cccc(F)c1
Product: C=C(F)/C=C\C=C=CC#N
Reaction energy: +268 kJ/mol

* * *

Reactant: COc1cccc([N+](=O)[O-])c1
Product: COc1cccc(ON=O)c1
Reaction energy: +9 kJ/mol

* * *

Reactant: c1cc(-c2ccncc2)cc(C2CCC2)c1
Product: C=C(CC)c1cccc(-c2ccncc2)c1
Reaction energy: -28 kJ/mol

* * *

Reactant: CC(=O)c1cccc(N)c1
Product: CC(=O)C1=CC=CC(=N)C1
Reaction energy: +110 kJ/mol

Reactant: CC(=O)c1cccc(N)c1
Product: CC(=O)C1=CC(=N)CC=C1
Reaction energy: +116 kJ/mol

* * *

Reactant: CC(=O)Cc1cccc(S)c1
Product: CC(=O)CC1=CC=CC(=S)C1
Reaction energy: +94 kJ/mol

Reactant: CC(=O)Cc1cccc(S)c1
Product: CC(=O)CC1=CC(=S)CC=C1
Reaction energy: +94 kJ/mol

Reactant: CC(=O)Cc1cccc(S)c1
Product: CC1=C[C@H]2C=C(S)C=C[C@H]2O1
Reaction energy: +140 kJ/mol

Reactant: CC(=O)Cc1cccc(S)c1
Product: O=C1CC2=CCC=C(S)C2C1
Reaction energy: +74 kJ/mol

* * *

Reactant: c1ccc(Cc2cccc(C3CO3)c2)cc1
Product: O=CCc1cccc(Cc2ccccc2)c1
Reaction energy: -88 kJ/mol

* * *

Reactant: COc1cccc([SiH3])c1
Product: COC1=CC([SiH3])C=C=C1
Reaction energy: +311 kJ/mol

Reactant: COc1cccc([SiH3])c1
Product: CO[C@H]1C=C[C@@H]2[SiH2]C2=C1
Reaction energy: +250 kJ/mol

Reactant: COc1cccc([SiH3])c1
Product: C=O.[SiH3]c1ccccc1
Reaction energy: +56 kJ/mol

* * *

Reactant: NCc1cccc(S)c1
Product: NCC1=CC=CC(=S)C1
Reaction energy: +93 kJ/mol

Reactant: NCc1cccc(S)c1
Product: NCC1=CC(=S)CC=C1
Reaction energy: +93 kJ/mol

Reactant: NCc1cccc(S)c1
Product: NCC1=CC(=S)C=CC1
Reaction energy: +78 kJ/mol

Reactant: NCc1cccc(S)c1
Product: C=N.Sc1ccccc1
Reaction energy: +97 kJ/mol

Reactant: NCc1cccc(S)c1
Product: NCC1=C=CC=C(S)C1
Reaction energy: +305 kJ/mol

* * *

Reactant: CS(=O)(=O)c1ccccc1
Product: C=S(=O)(O)c1ccccc1
Reaction energy: +202 kJ/mol

* * *

Reactant: N#Cc1ccc(-c2cccc([N+](=O)[O-])c2)cc1
Product: N#Cc1ccc(-c2cccc(ON=O)c2)cc1
Reaction energy: +5 kJ/mol

* * *

Reactant: CP(C)c1cccc(CO)c1
Product: C=O.CP(C)c1ccccc1
Reaction energy: +82 kJ/mol

Reactant: CP(C)c1cccc(CO)c1
Product: CP(C)C1=CC2(C=CC1)CO2
Reaction energy: +168 kJ/mol

* * *

Reactant: CN(C)c1cccc(CO)c1
Product: C=O.CN(C)c1ccccc1
Reaction energy: +83 kJ/mol